Calculated reaction path (gas phase, no zero-point energy; machine-learned potential, ±0.6 kcal/mol)

C=C(F)CCC(C)N → C[C@@H]1CC[C@](C)(F)N1

Start (Å)
C -2.85 0.11 -0.20
C -1.64 0.64 -0.32
F -1.31 1.70 0.45
C -0.56 0.23 -1.26
C 0.41 -0.85 -0.76
C 1.25 -0.53 0.48
C 1.96 0.81 0.39
N 0.38 -0.53 1.66
H -3.13 -0.72 -0.83
H -3.55 0.48 0.53
H -1.03 -0.16 -2.16
H -0.01 1.12 -1.56
H -0.15 -1.76 -0.56
H 1.10 -1.08 -1.57
H 2.02 -1.31 0.54
H 1.23 1.63 0.39
H 2.57 0.86 -0.51
H 2.61 0.95 1.25
H 0.91 -0.31 2.49
H -0.03 -1.44 1.81

Saddle point (Å), 47.6 kcal/mol above the start
C -2.32 -0.44 0.50
C -1.17 0.41 0.14
F -1.21 1.79 0.44
C -0.56 0.21 -1.24
C 0.56 -0.82 -1.04
C 1.12 -0.50 0.34
C 2.08 0.68 0.35
N -0.11 -0.19 1.10
H -3.05 -0.57 -0.30
H -2.79 -0.09 1.42
H -1.31 -0.14 -1.94
H -0.16 1.16 -1.59
H 0.14 -1.82 -1.05
H 1.33 -0.76 -1.81
H 1.60 -1.37 0.80
H 1.60 1.57 -0.06
H 2.96 0.45 -0.24
H 2.40 0.91 1.37
H 0.03 0.38 1.93
H -0.95 -1.02 1.15

Product (Å), -25.0 kcal/mol from the start
C -2.41 -0.09 0.58
C -0.99 0.21 0.18
F -0.89 1.64 0.21
C -0.56 -0.24 -1.22
C 0.85 -0.83 -1.05
C 1.27 -0.44 0.38
C 2.07 0.85 0.42
N -0.03 -0.38 1.04
H -3.10 0.41 -0.10
H -2.60 0.26 1.59
H -1.26 -0.98 -1.61
H -0.58 0.62 -1.88
H 0.81 -1.92 -1.13
H 1.55 -0.46 -1.79
H 1.85 -1.24 0.84
H 1.56 1.65 -0.11
H 3.05 0.70 -0.03
H 2.22 1.18 1.45
H -0.03 0.03 1.96
H -2.59 -1.16 0.53

Changing bonds at start, saddle and product (Å; atoms numbered as listed): N8-H20 1.01, 1.19, 2.72; C1-H20 3.79, 1.62, 1.09; C2-N8 3.06, 1.55, 1.42


C[C@]1(S)C[C@@H](F)C[C@H]1O → C[C@]1(S)C=CC[C@H]1O.F (loss of hydrogen fluoride)

Start (Å)
C 0.58 -1.92 0.12
C 0.64 -0.48 -0.38
S 1.94 -0.44 -1.64
C 0.87 0.49 0.80
C -0.52 1.00 1.22
F -0.61 2.37 0.89
C -1.52 0.24 0.36
C -0.74 -0.04 -0.92
O -0.66 1.12 -1.73
H 0.26 -2.59 -0.68
H -0.10 -2.03 0.96
H 1.57 -2.24 0.45
H 1.55 0.71 -2.20
H 1.47 1.35 0.50
H 1.39 -0.00 1.62
H -0.72 0.94 2.29
H -1.80 -0.69 0.85
H -2.42 0.82 0.19
H -1.18 -0.82 -1.55
H -0.65 1.89 -1.16

Saddle point (Å), 53.9 kcal/mol above the start
C 0.55 -2.04 0.08
C 0.63 -0.57 -0.33
S 1.98 -0.43 -1.54
C 0.81 0.32 0.90
C -0.46 0.75 1.33
F -0.17 2.59 0.40
C -1.52 0.27 0.40
C -0.74 -0.07 -0.88
O -0.65 1.07 -1.70
H 0.33 -2.66 -0.79
H -0.22 -2.19 0.83
H 1.50 -2.37 0.50
H 1.53 0.71 -2.09
H 0.76 1.50 0.53
H 1.65 0.22 1.57
H -0.66 1.26 2.25
H -1.92 -0.64 0.86
H -2.33 0.98 0.25
H -1.22 -0.85 -1.47
H -0.51 1.84 -1.11

Product (Å), +8.0 kcal/mol from the start
C 0.56 -2.13 0.06
C 0.60 -0.64 -0.28
S 1.97 -0.40 -1.44
C 0.74 0.15 1.00
C -0.45 0.61 1.42
F 0.40 3.05 -0.08
C -1.55 0.22 0.47
C -0.79 -0.17 -0.81
O -0.73 0.90 -1.72
H 0.40 -2.72 -0.85
H -0.24 -2.33 0.77
H 1.50 -2.45 0.51
H 1.52 0.74 -1.98
H 0.52 2.33 0.50
H 1.68 0.25 1.53
H -0.63 1.13 2.36
H -2.12 -0.62 0.87
H -2.26 1.03 0.26
H -1.27 -0.99 -1.35
H -0.51 1.71 -1.26

Bond lengths, start to saddle to product (Å; atoms in order): C4-H14 1.09, 1.24, 2.24; C5-F6 1.41, 2.09, 2.99; F6-H14 2.34, 1.44, 0.93


C[Si](C)(C)C1=C([O-])OC(=O)C1O → C[Si](C)(C)/C(=C/C(=O)O)C(=O)[O-]

Start (Å)
O 0.67 1.90 2.07
C -0.18 1.07 1.82
O -1.22 0.88 2.86
C -2.03 -0.11 2.47
O -2.92 -0.54 3.16
C -1.67 -0.56 1.05
C -0.42 0.18 0.77
Si 0.72 -0.00 -0.62
C 2.50 -0.19 -0.05
C 0.71 1.47 -1.80
C 0.24 -1.53 -1.61
H -1.62 -1.65 1.03
H 2.76 0.64 0.61
H 3.21 -0.21 -0.88
H 2.63 -1.12 0.52
H -0.27 1.59 -2.26
H 0.93 2.38 -1.24
H 1.46 1.37 -2.59
H 0.88 -1.65 -2.49
H 0.32 -2.43 -1.00
H -0.80 -1.45 -1.95
O -2.77 -0.25 0.15
H -2.56 0.64 -0.15

Saddle point (Å), 26.2 kcal/mol above the start
O 0.39 1.96 1.90
C -0.40 1.05 1.76
O -1.48 0.91 2.59
C -2.20 -0.27 2.21
O -2.90 -0.83 3.03
C -1.53 -0.74 1.00
C -0.40 -0.02 0.76
Si 0.80 -0.11 -0.62
C 2.55 -0.24 0.04
C 0.71 1.42 -1.70
C 0.41 -1.62 -1.66
H -1.87 -1.64 0.50
H 2.75 0.60 0.71
H 3.29 -0.24 -0.76
H 2.68 -1.16 0.62
H -0.27 1.51 -2.16
H 0.88 2.31 -1.09
H 1.46 1.40 -2.50
H 1.10 -1.71 -2.50
H 0.49 -2.53 -1.07
H -0.60 -1.56 -2.06
O -3.31 0.34 0.69
H -2.87 1.15 0.38

Product (Å), -19.2 kcal/mol from the start
O 0.59 2.15 1.12
C -0.44 1.52 1.43
O -1.29 1.87 2.30
C -2.71 -0.86 1.77
O -3.38 -1.88 1.71
C -1.55 -0.73 0.81
C -0.61 0.22 0.65
Si 0.74 0.02 -0.64
C 2.42 -0.22 0.14
C 0.77 1.41 -1.88
C 0.38 -1.56 -1.62
H -1.52 -1.60 0.17
H 2.70 0.68 0.70
H 3.17 -0.42 -0.62
H 2.40 -1.06 0.83
H -0.21 1.54 -2.35
H 1.04 2.34 -1.39
H 1.49 1.21 -2.68
H 1.14 -1.70 -2.38
H 0.38 -2.44 -0.98
H -0.59 -1.51 -2.12
O -2.96 0.11 2.61
H -2.25 0.89 2.49

Changing bonds at start, saddle and product (Å; atoms numbered as listed): O3-C4 1.34, 1.44, 3.11; C6-O22 1.45, 2.11, 2.43; C4-O22 2.43, 1.98, 1.31